Calculated reactions, lowest barriers found (gas phase, no zero-point energy; reactants and products apart; closed-shell steps only; machine-learned potential)

{"reactant": "C1=NOC=NS1.CC(S)(S)CN", "reactions_kj_mol": [{"product": "C[C@](S)(CN)S[C@@H]1NSC=NO1", "barrier": 157, "reaction_energy": -46, "error": 4, "type": "addition"}, {"product": "CC(S)(S)CNC1NOC=NS1", "barrier": 177, "reaction_energy": -43, "error": 4, "type": "addition"}]}
{"reactant": "CC(=C=N)CNC=O", "reactions_kj_mol": [{"product": "CC(=C=N)C/N=C/O", "barrier": 201, "reaction_energy": 52, "error": 2, "type": "[1,3] hydrogen shift"}, {"product": "C=C(C)C(=N)OC=N", "barrier": 227, "reaction_energy": -1, "error": 3, "type": "[3,3] sigmatropic shift"}, {"product": "C=NC=O.CC#CN", "barrier": 240, "reaction_energy": 195, "error": 2}, {"product": "CC1CN=COC1=N", "barrier": 272, "reaction_energy": -61, "error": 2}, {"product": "CC(C#N)CNC=O", "barrier": 278, "reaction_energy": -114, "error": 2}, {"product": "C=C1CNC(O)C1=N", "barrier": 283, "reaction_energy": 1, "error": 2}, {"product": "CC1(C=N)CN1C=O", "barrier": 285, "reaction_energy": 43, "error": 9}, {"product": "C=NC=O.CC=C=N", "barrier": 290, "reaction_energy": 150, "error": 3}, {"product": "CC1(C=N)CN=CO1", "barrier": 323, "reaction_energy": -25, "error": 9}, {"product": "CC1=CNC(O)C1=N", "barrier": 323, "reaction_energy": -42, "error": 3}]}
{"reactant": "C=COC.Fc1ccc(CCl)cc1", "reactions_kj_mol": [{"product": "CO[C@H]1C[C@@]2(CCl)C=C[C@]1(F)C=C2", "barrier": 159, "reaction_energy": 10, "error": 4, "type": "[4+2] cycloaddition"}, {"product": "CO[C@H](C)[C@@H]1C=C(F)C=C/C1=C\\Cl", "barrier": 201, "reaction_energy": 26, "error": 4, "type": "addition"}, {"product": "C=C(OC)[C@@]1(F)C=C[C@H](CCl)C=C1", "barrier": 273, "reaction_energy": 39, "error": 4, "type": "addition"}]}
{"reactant": "Br.CC(C)CCl", "reactions_kj_mol": [{"product": "CC(C)CBr.Cl", "barrier": 231, "reaction_energy": -9, "error": 2}, {"product": "CBr.CCCCl", "barrier": 334, "reaction_energy": 21, "error": 2}]}